Calculated barriers (electronic energies, gas phase; relative to separate molecules; closed-shell steps only; from a machine-learned potential)

C[C@@H:2](C=[CH2:1])[C@@H:3](N)[CH3:4]>>C/[CH:2]=C/[CH3:1].N[CH:3]=[CH2:4]
broken C2-C3, C4-H5; formed C1-H5
Ea = 58.4 ± 0.5 kcal/mol

C[C@@H]([C@@H:2](C)C=[CH2:1])[NH2:3]>>CC(/[C:2](C)=C\[CH3:1])[NH2:3]
broken C2-H4, N3-H5; formed C1-H5, N3-H4
Ea = 68.6 ± 0.5 kcal/mol

C[C@H]([C@@H](N)[CH3:3])[CH:2]=[CH2:1]>>C[C@@H]1[C@@H](N)[CH2:3][C@@H:2]1[CH3:1]
broken C3-H4; formed C1-H4, C2-C3
Ea = 77.2 ± 2.1 kcal/mol

C=C[C@H](C)[C@H:1]([CH3:2])[NH2:3]>>C=CC(C)[CH:1]=[NH:3].[CH4:2]
broken C1-C2, N3-H4; formed C2-H4
Ea = 87.3 ± 2.1 kcal/mol

C=C[C@H:1](C)[C@H:2](C)[NH2:3]>>C=C[CH2:1]C.C[CH:2]=[NH:3]
broken C1-C2, N3-H4; formed C1-H4
Ea = 99.0 ± 0.5 kcal/mol

* * *

C=C[C@:1]1([OH:2])[C@@H]2NP2[C@](C)(O)[NH:3]1>>C=C[C:1]([C@@H]1NP1[C@](C)(O)[NH2:3])=[O:2]
broken C1-N3, O2-H4; formed N3-H4
Ea = 43.5 ± 0.8 kcal/mol

C=C[C@]1(O)[C@@H]2NP2[C@:2](C)([OH:3])[NH:1]1>>C=C[C@]1(O)[C@@H]2NP2[C:2](C)=[N:1]1.[OH2:3]
broken N1-H4, C2-O3; formed O3-H4
Ea = 60.9 ± 0.8 kcal/mol

C[C@@]1([OH:3])N[C@](O)([CH:2]=[CH2:1])[C@@H]2NP21>>C[C@@]12N[C@@](O)([C@@H]3NP31)[C@H:2]([CH3:1])[O:3]2
broken O3-H4; formed C1-H4, C2-O3
Ea = 67.5 ± 0.8 kcal/mol

C[C@@]1(O)N[C@](O)([CH:2]=[CH2:1])[C@H]2P1[NH:3]2>>C[C@@]1(O)N[C@@]2(O)[C@H]3P1[N:3]3[C@H:2]2[CH3:1]
broken N3-H4; formed C1-H4, C2-N3
Ea = 84.5 ± 0.8 kcal/mol

* * *

CO[C@H:1]1[CH2:2][C@H:3]1C(C)=[S:4]>>CO/[CH:1]=[CH:2]\[CH:3]=C(\C)[SH:4]
broken C1-C3, C2-H5; formed S4-H5
Ea = 36.8 ± 2.1 kcal/mol

CO[C@H]1C[C@H]1C([CH3:1])=[S:2]>>CO[C@H]1C[C@H]1C(=[CH2:1])[SH:2]
broken C1-H3; formed S2-H3
Ea = 58.4 ± 0.6 kcal/mol

CO[C@H]1C[C@H:1]1C(C)=[S:2]>>COC1C/[C:1]1=C(\C)[SH:2]
broken C1-H3; formed S2-H3
Ea = 62.6 ± 0.6 kcal/mol

CO[C@H:1]1[CH2:2][C@H:3]1C(C)=S>>CO/[C:1]([CH3:2])=[CH:3]\C(C)=S
broken C1-H4, C2-C3; formed C2-H4
Ea = 63.1 ± 2.1 kcal/mol

C[C:2]([C@@H]1C[C@@H]1O[CH3:1])=[S:3]>>C[C@:2]1([SH:3])[C@@H]2C[C@@H]2O[CH2:1]1
broken C1-H4; formed C1-C2, S3-H4
Ea = 66.3 ± 0.6 kcal/mol

CO[C@H:1]1[CH2:2][C@H:3]1C(C)=S>>CO[CH2:1][C:3](C(C)=S)=[CH2:2]
broken C1-C2, C3-H4; formed C1-H4
Ea = 72.0 ± 0.6 kcal/mol

* * *

COC[C:1](C)(C(C)=[O:4])[O:2][CH3:3]>>COC/[C:1](C)=C(\C)[OH:4].[O:2]=[CH2:3]
broken C1-O2, C3-H5; formed O4-H5
Ea = 61.7 ± 0.4 kcal/mol

COCC(C)(OC)C([CH3:1])=[O:2]>>COCC(C)(OC)C(=[CH2:1])[OH:2]
broken C1-H3; formed O2-H3
Ea = 71.1 ± 0.4 kcal/mol

COC(C)(CO[CH3:1])[C:2](C)=[O:3]>>CO[C@@]1(C)CO[CH2:1][C@@:2]1(C)[OH:3]
broken C1-H4; formed C1-C2, O3-H4
Ea = 83.8 ± 0.4 kcal/mol

COC[C:1](C)(OC)[C:2](=O)[CH3:3]>>COC[C:1](C)(OC)[CH2:3][CH:2]=O
broken C1-C2, C3-H4; formed C1-C3, C2-H4
Ea = 84.3 ± 0.4 kcal/mol

COC(C)(C(C)=O)[CH2:3][O:2][CH3:1]>>COC(C)(C(C)=O)[CH3:3].[CH2:1]=[O:2]
broken C1-H4, O2-C3; formed C3-H4
Ea = 91.7 ± 2.0 kcal/mol

* * *

CC[C@:1]1(C#N)[C@H:2](C)[O:3][C@@H:4]1C>>CC/[C:1](C#N)=[CH:2]\C.C[CH:4]=[O:3]
broken C1-C4, C2-O3
Ea = 57.1 ± 0.7 kcal/mol

CC[C@:1]1(C#[N:2])[C@H](C)O[C@@H:3]1[CH3:4]>>CC[C:1](=C=[NH:2])C(C)O[CH:3]=[CH2:4]
broken C1-C3, C4-H5; formed N2-H5
Ea = 81.4 ± 0.7 kcal/mol

* * *

CCC1=C[CH:1](C)C[C:2]1(C)[CH3:3]>>CCC1=[C:2](C)C[C:1](C)=C1.[CH4:3]
broken C1-H4, C2-C3; formed C3-H4
Ea = 76.2 ± 0.4 kcal/mol

CCC1=CC(C)[CH2:1][C:2]1(C)[CH3:3]>>CC/C(=C/C(C)[CH3:1])[C:2](C)=[CH2:3]
broken C1-C2, C3-H4; formed C1-H4
Ea = 109.8 ± 0.4 kcal/mol

* * *

C1CO[NH:3]CO1.OC1=[N:1]CC1=[S:2]>>OC1=C([S:2][N:3]2COCCO2)C[NH:1]1
broken N3-H4; formed N1-H4, S2-N3
Ea = 44.3 ± 0.9 kcal/mol

* * *

NSC([CH3:1])=[NH:2]>>NSC(=[CH2:1])[NH2:2]
broken C1-H3; formed N2-H3
Ea = 67.5 ± 0.3 kcal/mol

* * *

C[CH2:1]/C(=C/[NH2:2])O[CH:3]=[S:4]>>C/[CH:1]=C(\C=[NH:2])O[CH2:3][SH:4]
broken C1-H5, N2-H6; formed C3-H5, S4-H6
Ea = 56.4 ± 0.6 kcal/mol

CC/C(=C/[NH2:1])O[CH:2]=[S:3]>>CCC1=C[NH:1][S:3][CH2:2]O1
broken N1-H4; formed N1-S3, C2-H4
Ea = 59.4 ± 2.1 kcal/mol

CC/[C:1](OC=S)=[CH:2]/N>>CC[CH:1](OC=S)[C:2]N
broken C2-H3; formed C1-H3
Ea = 64.1 ± 0.6 kcal/mol

* * *

CC=[C:1]=C(C)[N:2](N)[O:3][CH2:4]C>>C/C=[CH:1]/C(C)=[N:2]\N.C[CH:4]=[O:3]
broken N2-O3, C4-H5; formed C1-H5
Ea = 23.7 ± 0.7 kcal/mol

CC=[C:1]=C(C)N(OCC)[NH2:2]>>C/C=[CH:1]\[C-](C)[N+](OCC)=[NH:2]
broken N2-H3; formed C1-H3
Ea = 34.9 ± 0.7 kcal/mol

CC=C=C(C)[N:1]([NH2:2])[O:3]CC>>CC=C=C(C)[N:1]=[NH:2].CC[OH:3]
broken N1-O3, N2-H4; formed O3-H4
Ea = 36.2 ± 2.1 kcal/mol

* * *

C[C:3]1=N[NH:4]C1F.N[C:2](CCO)=[NH:1]>>C[C@:3]1([C:2](N)(CCO)[NH2:1])N=[N:4][C@@H]1F
broken N4-H5; formed N1-H5, C2-C3
Ea = 41.0 ± 0.9 kcal/mol

* * *

CO[NH:3]C(Br)=[O:4].FC(F)C[CH:2]=[NH:1]>>CO/[N:3]=C(/Br)[O:4][CH:2](CC(F)F)[NH2:1]
broken N3-H5; formed N1-H5, C2-O4
Ea = 14.4 ± 0.8 kcal/mol

CON[C:2](Br)=[O:3].N=[CH:1]CC(F)F>>CON[C:2](Br)([C:1](=N)CC(F)F)[OH:3]
broken C1-H4; formed C1-C2, H4-O3
Ea = 80.7 ± 0.8 kcal/mol